Lowest calculated barriers found (electronic energies, gas phase; reactants and products apart; closed-shell steps only; machine-learned potential)

**N/C(F)=C1/CN1**
* C=C([NH-])C(=[NH2+])F, Ea = 1.22 ± 0.02 eV, reaction energy -0.07 ± 0.02 eV
* N=C(F)[C-]1C[NH2+]1, Ea = 1.30 ± 0.02 eV, reaction energy 0.71 ± 0.02 eV
* F.N=C=C1CN1, Ea = 2.49 ± 0.02 eV, reaction energy 0.92 ± 0.02 eV
* CN=C=C(N)F, Ea = 2.63 ± 0.02 eV, reaction energy -0.29 ± 0.02 eV
* N=C(F)C1CN1, Ea = 2.72 ± 0.02 eV, reaction energy -1.08 ± 0.02 eV
* N=C(F)C1=NC1.[H][H], Ea = 2.93 ± 0.02 eV, reaction energy 0.96 ± 0.02 eV


**C=NOC(=C)Br.CC(Cl)CCP**
* C=C(Br)ON(C)PCCC(C)Cl, Ea = 2.55 ± 0.04 eV, reaction energy -0.92 ± 0.04 eV


**C#CC(=S)C1=CCC1**
* C#CC(=S)C(=C)C=C, Ea = 1.57 ± 0.02 eV, reaction energy -0.21 ± 0.02 eV
* C=C1C(=S)C12C=CC2, Ea = 2.67 ± 0.03 eV, reaction energy 0.79 ± 0.02 eV
* C#C/C(S)=C1/C=CC1, Ea = 2.89 ± 0.02 eV, reaction energy 0.21 ± 0.02 eV


**C=NC(=C)C(Cl)C(C)=N**
* CC(=N)C(Cl)C1=NCC1, Ea = 1.66 ± 0.03 eV, reaction energy 0.08 ± 0.03 eV
* C=N/C(C)=C/Cl.CC#N, Ea = 1.93 ± 0.03 eV, reaction energy 0.20 ± 0.03 eV
* C=NC(=C)/C(Cl)=C(/C)N, Ea = 2.69 ± 0.03 eV, reaction energy -0.04 ± 0.03 eV
* C=[N+]=C(C)C(Cl)C(=C)[NH-], Ea = 2.78 ± 0.09 eV, reaction energy 2.12 ± 0.09 eV


**CC(O)C(C)(C)CC=O**
* C[C@@H]1O[C@H](O)CC1(C)C, Ea = 1.49 ± 0.02 eV, reaction energy -0.38 ± 0.02 eV
* C=C(C)C(C)O.C=CO, Ea = 2.65 ± 0.02 eV, reaction energy 1.36 ± 0.02 eV
* C=CC(C)(C)CC=O.O, Ea = 2.98 ± 0.02 eV, reaction energy 0.68 ± 0.02 eV
* CC(O)C(C)(C)/C=C\O, Ea = 3.16 ± 0.02 eV, reaction energy 0.27 ± 0.02 eV
* CC1(C)C[C@@H](O)C[C@@H]1O, Ea = 3.61 ± 0.02 eV, reaction energy -0.22 ± 0.02 eV
* CCC(C)(C)CC(=O)O, Ea = 3.65 ± 0.09 eV, reaction energy -1.06 ± 0.02 eV
* C.CC(C)(C=O)CC=O, Ea = 3.88 ± 0.02 eV, reaction energy 0.45 ± 0.02 eV
* CC(C)CC=O.CC=O, Ea = 3.96 ± 0.02 eV, reaction energy 0.60 ± 0.02 eV


**OC1=C(Cl)CC=CC1**
* O[C@@]12C[C@@H]1C=C[C@H]2Cl, Ea = 3.13 ± 0.03 eV, reaction energy 0.81 ± 0.02 eV
* OC1=CC[C@@H]2C[C@]12Cl, Ea = 3.23 ± 0.02 eV, reaction energy 0.73 ± 0.02 eV
* O[C@@]12C[C@@H]1C=C[C@@H]2Cl, Ea = 3.45 ± 0.03 eV, reaction energy 0.86 ± 0.02 eV
* O=C1CC[C@@H]2C[C@]12Cl, Ea = 3.87 ± 0.03 eV, reaction energy 0.25 ± 0.02 eV
* ClC1=C=CC=CC1.O, Ea = 3.88 ± 0.03 eV, reaction energy 2.67 ± 0.02 eV
* C/C=C\CC(Cl)=C=O, Ea = 4.29 ± 0.03 eV, reaction energy 1.22 ± 0.02 eV